Calculated reactions (gas phase, electronic energies; from a machine-learned potential)

# C[C@@]12C=C[C@@H]1CS2

| product | barrier (kcal/mol) |
|---|---|
| CC1=C[C@@H]2SC[C@H]12 | 40.0 ± 2.1 |
| CC1=CC=CCS1 | 40.1 ± 2.1 |
| C[C@]12[C@@H]3[C@H]1SC[C@@H]32 | 46.0 ± 0.6 |
| C=C/C=C\C(C)=S | 53.6 ± 0.5 |
| CC1=CCC1C=S | 55.2 ± 0.6 |
| C=S.CC1=CC=C1 | 63.0 ± 0.6 |